Computed reactions, easiest found (gas phase, no zero-point energy; products apart; closed-shell steps only)

N/C(F)=N\C#CC(F)=C=C=S

| product | barrier (kcal/mol) | reaction energy (kcal/mol) | kind |
|---|---|---|---|
| N/C(F)=N\C1=C=C(F)C#CS1 | 26.1 ± 0.8 | +21.2 ± 0.8 | ring closure (ring of 6) |
| N=C(F)N=C=CC(F)=C=C=S | 38.2 ± 0.8 | -1.1 ± 0.8 | [1,5] hydrogen shift |
| NC1(F)N=C=C=C(F)C1=C=S | 45.6 ± 0.8 | +21.8 ± 0.8 | ring closure (ring of 6) |
| NC1(F)N=C=C=C(F)C2=C1S2 | 64.9 ± 0.9 | +40.9 ± 0.8 |  |

CC=C=NSCOCC

| product | barrier (kcal/mol) | reaction energy (kcal/mol) | kind |
|---|---|---|---|
| CCC#N.CCOC=S | 25.4 ± 0.7 | -28.2 ± 0.6 |  |
| C=C.CC=C=NSCO | 75.0 ± 0.6 | +18.1 ± 0.6 | loss of ethylene |

NC(=S)ON1CCC1Cl

| product | barrier (kcal/mol) | reaction energy (kcal/mol) | kind |
|---|---|---|---|
| ClC1=NCC1.NC(=O)S | 30.8 ± 0.6 | -22.9 ± 0.6 |  |
| ClC1CC=N1.NC(=O)S | 31.6 ± 0.7 | -18.8 ± 0.6 |  |
| N=C(S)ON1CCC1Cl | 42.3 ± 0.6 | +12.4 ± 0.6 | [1,3] hydrogen shift |
| NC(=O)SN1CCC1Cl | 44.0 ± 2.1 | -36.4 ± 0.6 | [1,3] shift of a group |
| NC(=S)OCN1CC1Cl | 63.0 ± 0.8 | -18.9 ± 0.6 |  |

C/C=C(\B(O)CC)C(=N)NO

| product | barrier (kcal/mol) | reaction energy (kcal/mol) | kind |
|---|---|---|---|
| CCB(O)C1=C(NO)NC1C | 54.3 ± 0.8 | +18.1 ± 0.8 | ring closure (ring of 4) |
| C/C=C(/C#N)B(O)CC.NO | 69.7 ± 0.8 | +13.2 ± 0.8 |  |
| CCB1OC1(CC)C(=N)NO | 72.4 ± 0.8 | +28.2 ± 0.8 |  |
| CC1CCB(O)/C1=C(/N)NO | 91.6 ± 0.8 | -10.3 ± 0.8 |  |